Substituent effects on [R]CC(N)(O)F (loss of ammonia), computed (gas phase, no zero-point energy; products apart; lowest routes found; machine-learned potential)

R = acetoxy: CC(=O)OCC(N)(O)F → CC(=O)OCC(=O)F.N

barrier, reaction energy (eV)
acetoxy: 1.56 ± 0.03, 0.29 ± 0.03
acetamido: 1.59 ± 0.03, 0.43 ± 0.03
H: 1.72 ± 0.02, 0.18 ± 0.02
methylthio: 1.75 ± 0.02, 0.36 ± 0.02
4-(trifluoromethyl)phenyl: 1.78 ± 0.05, 0.31 ± 0.05
dimethylamino: 1.78 ± 0.02, 0.38 ± 0.02
methylsulfonyl: 2.23 ± 0.03, 0.52 ± 0.03